Computed barriers and reaction energies (gas phase, electronic energies; relative to separate molecules; products in contact; closed-shell steps only; from a machine-learned potential)

C#CC(=O)C1=C[CH2:1][O:2]1>>C#CC(=O)C(C=[CH2:1])=[O:2]
broken C1-O2
Ea = 29 ± 1 kcal/mol, ΔE -24 ± 1 kcal/mol

O=C([C:2]#[CH:1])[C:3]1=C[CH2:4]O1>>O=C1[C:2](=[CH2:1])[C:3]12C=[CH:4]O2
broken C4-H5; formed C1-H5, C2-C3
Ea = 59 ± 1 kcal/mol, ΔE +22 ± 1 kcal/mol

C#CC(C1=C[CH2:2]O1)=[O:1]>>C#C/C(=C1/C=[CH:2]O1)[OH:1]
broken C2-H3; formed O1-H3
Ea = 85 ± 1 kcal/mol, ΔE +11 ± 1 kcal/mol

C=C/[N:1]=C1/C[NH:2]1.CCC[C:3]1=[CH:4]S1>>C=C[N:1](C1=[N:2]C1)[C:3]1(CCC)S[CH2:4]1
broken N2-H5; formed N1-C3, H5-C4
Ea = 20 ± 1 kcal/mol, ΔE -55 ± 1 kcal/mol

C1N/C1=N\[CH:2]=[CH2:1].CCCC1=[CH:3][S:4]1>>CCCC([C@H:3]1[CH2:1][C@H:2]1/N=C1/CN1)=[S:4]
broken C3-S4; formed C1-C3, C2-C3
Ea = 31 ± 2 kcal/mol, ΔE -48 ± 1 kcal/mol

C=C/N=C1\N[CH2:1]1.CCC[C:2]1=C[S:3]1>>C=C/N=C1\N[CH:1]1[S+:3]1[CH-][CH:2]1CCC
broken C1-H4; formed C1-S3, H4-C2
Ea = 45 ± 2 kcal/mol, ΔE +8 ± 1 kcal/mol

CN([S+]=O)/[CH:4]=C\[O-].N[C:1]1(N)[O:2][CH:3]1O>>CN([S+]=O)[CH2:4]C=O.N[C:1](N)=[C:3](O)[O-:2]
broken C1-O2, C3-H5; formed H5-C4
Ea = 55 ± 2 kcal/mol, ΔE -21 ± 2 kcal/mol